Computed reactions, easiest found (gas phase, electronic energies; products apart; closed-shell steps only)

reaction, barrier, reaction energy (kcal/mol)
CC(CN)COC#N -> C=C(C)CN.N=C=O | 34.5 ± 0.6 | -9.6 ± 0.6
CC(CN)COC#N -> C=C(C)CN.N#CO | 55.3 ± 0.6 | 15.0 ± 0.6
CC(CN)COC#N -> C[C@@H]1COC(=N)[C@H]1N | 80.8 ± 0.6 | -23.0 ± 0.6
CC(CN)COC#N -> C#N.CC(C=O)CN | 83.7 ± 2.1 | 1.7 ± 0.6
CC(CN)COC#N -> C=N.CCCOC#N | 106.0 ± 0.6 | 21.7 ± 0.6
C[C@@H]1CPN(O)[C@H]1N -> C[C@@H]1CP=N[C@H]1N.O | 49.7 ± 0.6 | -25.3 ± 0.6
C[C@@H]1CPN(O)[C@H]1N -> CC1CPN(O)[C-]1[NH3+] | 91.6 ± 0.6 | 61.1 ± 0.6
C=C[C@@H]1CC[C@](C)(N)N1 -> C=CC1CCC(C)=N1.N | 56.8 ± 0.6 | 6.8 ± 0.6
C=C[C@@H]1CC[C@](C)(N)N1 -> C[C@H]1N[C@@]2(C)CC[C@@H]1N2 | 59.9 ± 0.7 | -9.3 ± 0.6
C=C[C@@H]1CC[C@](C)(N)N1 -> C[C@@]12CC[C@@H](CCN1)N2 | 69.3 ± 0.6 | -12.9 ± 0.6
C=C[C@@H]1CC[C@](C)(N)N1 -> C=CC1CCC(=C)N1.N | 73.0 ± 0.6 | 13.9 ± 0.6